Isomers, calculated energies in kcal/mol (gas phase, electronic energies; best shapes found; machine-learned potential, ±0.5 kcal/mol)

NC1=C(F)NCC1  0.0
N=C(F)C1(N)CC1  0.8
NC1C[CH-][NH+]=C1F  34.0
C=[NH+][C-](F)C(=C)N  36.6

CC(Br)CC(N)=O  0.0
CC(CBr)C(N)=O  1.2
CCC(Br)C(N)=O  1.7
CCC(Br)C(=N)O  14.1
CC/C(Br)=C(/N)O  25.3
N[C@]1(O)CC[C@@H]1Br  28.4